Calculated reaction path (electronic energies, gas phase; machine-learned potential, ±0.5 kcal/mol)

CC=C=C(Cl)PC → C/C=C/C(Cl)=P/C ([1,3] hydrogen shift)

Start (Å)
C -0.3 -1.0 -2.9
C 0.2 0.0 -1.9
C 0.4 -0.2 -0.6
C 0.6 -0.5 0.7
Cl 2.2 -1.0 1.2
P -0.7 -0.4 2.0
C -0.1 1.1 2.9
H 0.4 -1.1 -3.7
H -1.2 -0.6 -3.3
H -0.5 -1.9 -2.4
H 0.4 1.0 -2.2
H -1.6 0.3 1.2
H -0.8 1.4 3.7
H 0.9 0.8 3.4
H 0.1 2.0 2.2

Saddle point (Å), 43 kcal/mol above the start
C -0.6 -0.8 -2.8
C 0.3 -0.2 -1.8
C 0.3 -0.4 -0.5
C 0.9 -0.4 0.7
Cl 2.6 -0.5 1.1
P -0.5 -0.4 1.9
C -0.2 1.1 3.0
H -0.1 -1.2 -3.6
H -1.3 -0.0 -3.2
H -1.2 -1.6 -2.3
H 1.0 0.6 -2.1
H -1.0 -0.4 0.3
H -0.9 1.1 3.8
H 0.8 0.9 3.4
H -0.2 2.0 2.4

Product (Å), -18 kcal/mol from the start
C -0.4 -0.8 -3.0
C 0.2 -0.2 -1.8
C -0.4 -0.4 -0.6
C 0.1 0.2 0.7
Cl 1.6 1.1 0.6
P -0.8 -0.1 2.1
C 0.2 0.8 3.4
H 0.3 -1.5 -3.5
H -0.6 -0.0 -3.7
H -1.3 -1.3 -2.8
H 1.1 0.3 -1.8
H -1.3 -0.9 -0.5
H -0.3 0.7 4.4
H 1.2 0.3 3.5
H 0.4 1.8 3.1

Changing bonds at start, saddle and product (Å; atoms numbered as listed): P6–H12 1.41, 1.69, 2.78; C3–H12 2.75, 1.46, 1.09


CC1N=C(N)N1S → C/C=N/C(N)=N/S (ring opening)

Start (Å)
C -0.9 2.0 0.1
C -0.0 0.8 0.5
N -0.6 -0.3 1.2
C -0.2 -1.1 0.2
N -0.1 -2.4 0.0
N 0.4 -0.1 -0.7
S 1.9 -0.2 -1.4
H -0.4 2.7 -0.5
H -1.8 1.6 -0.5
H -1.3 2.5 1.0
H 0.9 1.2 1.0
H -0.1 -2.7 -0.9
H -0.7 -2.9 0.6
H 2.7 -0.5 -0.3

Saddle point (Å), 19 kcal/mol above the start
C -1.1 2.1 0.3
C -0.3 1.0 0.5
N -0.8 -0.3 0.8
C -0.1 -1.0 0.0
N 0.2 -2.3 0.2
N 0.5 -0.2 -0.9
S 1.9 -0.7 -1.7
H -0.6 2.9 -0.2
H -2.0 1.9 -0.3
H -1.5 2.5 1.3
H 0.7 1.2 0.9
H 0.4 -2.8 -0.7
H -0.4 -2.8 0.8
H 2.7 -1.1 -0.7

Product (Å), -11 kcal/mol from the start
C -1.5 2.1 0.9
C -0.5 1.2 0.4
N -0.7 -0.0 0.1
C 0.3 -0.8 -0.4
N 0.3 -2.1 -0.0
N 1.2 -0.3 -1.2
S 2.4 -1.3 -1.9
H -1.6 3.0 0.2
H -2.5 1.6 1.0
H -1.2 2.5 1.9
H 0.6 1.6 0.3
H 0.7 -2.8 -0.6
H -0.6 -2.4 0.4
H 2.8 -2.0 -0.8

Bond lengths, start to saddle to product (Å; atoms in order): C2–N6 1.51, 2.00, 2.72